[1,3] shift of a group: 6 computed examples (gas phase, electronic energies; closed-shell steps only; machine-learned potential)

barrier, reaction energy in kcal/mol
O=C(S)C(=O)C#CF | O=C(F)C#CC(=O)S | 67.2 ± 0.7 | -27.2 ± 0.6
CCC(=C=NO)CC | CCC(O)(C#N)CC | 30.6 ± 2.1 | -58.3 ± 0.6
C=C(OCCl)C(C)Cl | CC(Cl)C(=O)CCCl | 77.2 ± 2.1 | -19.2 ± 0.6
NC1(N=S)CNCO1 | NC1=NSOCNC1 | 36.2 ± 2.1 | -20.5 ± 2.1
C=NC(C)O | C/C=N/CO | 64.1 ± 0.4 | -0.7 ± 0.3
CC/C=C(\C)C(C)O | C/C=C(\C)C(O)CC | 66.3 ± 0.4 | 0.6 ± 0.3